Easiest reactions found, calculated (gas phase, no zero-point energy; products apart; ±0.6 kcal/mol)

reaction, reaction energy, barrier (kcal/mol)
CCC(=O)N(C)OC>>C=O.CC/C(O)=N\C,-10.8,51.6
CCC(=O)N(C)OC>>C=O.CC/C(O)=N/C,-9.8,53.7
CCC(=O)N(C)OC>>C=NC(=O)CC.CO,-9.7,65.4